Easiest reactions found, calculated (gas phase, electronic energies; products apart; ±0.6 kcal/mol)

**CCCC(Cl)(Br)C(C)C**
- Br.CC/C=C(/Cl)C(C)C: ΔE 18.7 kcal/mol; barrier 46.6 kcal/mol
- Br.CCCC(Cl)=C(C)C: ΔE 16.6 kcal/mol; barrier 46.8 kcal/mol
- CC/C=C(\Br)C(C)C.Cl: ΔE 15.6 kcal/mol; barrier 52.2 kcal/mol
- CCCC(Br)=C(C)C.Cl: ΔE 15.6 kcal/mol; barrier 53.4 kcal/mol
- CC/C=C(/Br)C(C)C.Cl: ΔE 17.2 kcal/mol; barrier 57.4 kcal/mol
- CC[C@H](Br)[C@H](Cl)C(C)C: ΔE -0.1 kcal/mol; barrier 65.7 kcal/mol
- C=CC.CCCC(Cl)Br: ΔE 27.0 kcal/mol; barrier 104.3 kcal/mol